Calculated reactions (gas phase, no zero-point energy; relative to separate molecules; closed-shell steps only; from a machine-learned potential)

Start: C=C[C@](C)(S)[C@H](C)S

| product | barrier (kcal/mol) |
|---|---|
| C/C=C(/C)S.CC=S | 42.8 ± 0.6 |
| C[C@H]1S[C@@H](C)[C@@]1(C)S | 53.5 ± 2.1 |
| C[C@H](S)[C@@]1(C)S[C@H]1C | 54.5 ± 2.1 |
| C=CC(=S)C(C)C.S | 69.1 ± 0.6 |
| C=CC(C)(S)C=C.S | 71.5 ± 0.6 |
| C=CC(C)=S.CCS | 73.7 ± 0.6 |
| C=CC(C)S.CC=S | 73.8 ± 0.6 |
| C.C=CC(C)(S)C=S | 90.7 ± 2.1 |

* * *

Start: CC(CO)C(=N)C=N

| product | barrier (kcal/mol) |
|---|---|
| C[C@H](CO)[C@]1(N)C=N1 | 52.5 ± 2.1 |
| C[C@H]1CO[C@H](N)C1=N | 53.2 ± 0.6 |
| CC(CO)C(N)=C=N | 71.9 ± 0.6 |
| C=O.CCC(=N)C=N | 94.0 ± 0.6 |
| C#N.CC(C=N)CO | 96.3 ± 2.1 |
| CCCO.N#CC=N | 104.2 ± 0.6 |

* * *

Start: CNN=C=O.NN1CCCS1

| product | barrier (kcal/mol) |
|---|---|
| CNNC(=O)NN1CCCS1 | 48.3 ± 0.8 |

* * *

Start: C=C1C=NC1(C)CF

| product | barrier (kcal/mol) |
|---|---|
| C=C=C/N=C(/C)CF | 40.2 ± 0.6 |
| [C-]#[N+]C(C)(C=C)CF | 81.7 ± 0.6 |

* * *

Start: C[C@H]1OC[C@@]1(C)[C@H](S)CCO

| product | barrier (kcal/mol) |
|---|---|
| C=C(C)C(S)CCO.CC=O | 67.8 ± 0.8 |
| COC(C)/C(C)=C(\S)CCO | 72.6 ± 0.8 |
| C=C[C@@H](S)[C@]1(C)CO[C@@H]1C.O | 76.1 ± 0.8 |

* * *

Start: C=CC(C)(CC=O)SS

| product | barrier (kcal/mol) |
|---|---|
| CC1S(=S)C1(C)CC=O | 21.8 ± 0.6 |
| C=COC/C=C(\C)SS | 47.4 ± 0.6 |
| C=COC/C=C(/C)SS | 51.8 ± 0.6 |
| C[C@H]1OC=C[C@]1(C)SS | 67.7 ± 0.6 |
| C[C@]1(SS)C=C[C@H](O)C1 | 76.3 ± 0.7 |

* * *

Start: C=CC(=N)SF.ClC1=CCSS1

| product | barrier (kcal/mol) |
|---|---|
| FSC1=CC[C@]2(Cl)SSC[C@@H]2N1 | 24.6 ± 0.8 |
| FSC1=CC[C@H]2CSS[C@@]2(Cl)N1 | 27.0 ± 2.2 |
| C[C@H](C(=N)SF)[C@@]1(Cl)C=CSS1 | 32.8 ± 0.9 |
| N=C(CCC1(Cl)C=CSS1)SF | 36.6 ± 0.9 |
| C=C=C(NC1(Cl)CCSS1)SF | 48.9 ± 0.9 |

* * *

Start: N[C@]12C[BH2-][OH+][C@H]1CC2

| product | barrier (kcal/mol) |
|---|---|
| CCC1(N)C=[O+][BH2-]C1 | 64.3 ± 0.6 |